Computed reactions, easiest found (electronic energies, gas phase; reactants and products apart; closed-shell steps only; from a machine-learned potential, ±0.7 kcal/mol)

Reactions of C=C=C(C(=O)Cl)C(C)(N)F
1. C=C=C(C(C)=N)C(=O)Cl.F; barrier 46.8 kcal/mol, energy change +12.3 kcal/mol
2. C=C=C=C(O)Cl.CC(=N)F; barrier 51.5 kcal/mol, energy change +44.5 kcal/mol
3. C#C/C(=C(\O)Cl)C(C)(N)F; barrier 51.5 kcal/mol, energy change +17.5 kcal/mol
4. C=C=C(Cl)C(C)(N)F.[C-]#[O+]; barrier 68.0 kcal/mol, energy change +15.7 kcal/mol
5. C.C=C=C(C(=N)F)C(=O)Cl; barrier 108.0 kcal/mol, energy change +16.2 kcal/mol

* * *

Reactions of C[C@H]1C[C@@H](C)[C@@]1(CBr)[C@H](O)F
1. C[C@H]1C[C@@H](C)[C@]1(C=O)CBr.F; barrier 43.7 kcal/mol, energy change +11.6 kcal/mol
2. C[C@H]1C[C@@H](C)[C@@](Br)([C@H](O)F)C1; barrier 47.4 kcal/mol, energy change -18.4 kcal/mol
3. C[C@@H]1C[C@H](C)[C@](Br)([C@H](O)F)C1; barrier 55.0 kcal/mol, energy change -18.1 kcal/mol

* * *

Reactions of C=CN(S)C=C.CCC1(C)CO1
1. C=CN(S)[C@H](C)[C@@H]1O[C@@]1(C)CC; barrier 87.1 kcal/mol, energy change -22.8 kcal/mol